Calculated start, saddle point and product (gas phase, electronic energies; ±0.6 kcal/mol)

COC1=C(S)C(N)(O)N1 → COC(=N)/C(S)=C(/N)O (ring opening)

Reactant (Å):
C 1.29 -0.74 -2.33
O 0.60 -1.39 -1.25
C 0.18 -0.59 -0.29
C -0.48 -0.77 0.88
S -1.21 -2.10 1.72
C -0.40 0.72 1.13
N -1.62 1.43 1.27
O 0.46 1.16 2.14
N 0.28 0.83 -0.26
H 1.42 -1.50 -3.09
H 0.71 0.09 -2.71
H 2.27 -0.39 -1.99
H -2.49 -1.82 1.46
H -1.44 2.39 1.52
H -2.14 1.40 0.40
H 0.87 0.39 2.53
H 1.23 1.19 -0.18

Transition state (Å), 9.3 kcal/mol above it:
C 1.26 -0.88 -2.29
O 0.65 -1.36 -1.10
C 0.24 -0.42 -0.24
C -0.44 -0.65 0.93
S -1.45 -1.96 1.46
C -0.44 0.74 1.43
N -1.58 1.43 1.57
O 0.50 1.19 2.29
N 0.37 0.91 -0.37
H 1.34 -1.73 -2.95
H 0.66 -0.10 -2.75
H 2.26 -0.49 -2.09
H -2.52 -1.79 0.66
H -1.51 2.37 1.92
H -2.29 1.27 0.88
H 1.19 0.52 2.30
H 1.27 1.24 -0.70

Product (Å), at -40.4 kcal/mol:
C 1.53 -1.20 -2.09
O 0.46 -1.16 -1.15
C 0.41 -0.09 -0.34
C -0.68 -0.14 0.61
S -1.73 -1.54 0.73
C -0.86 0.93 1.48
N -1.88 1.00 2.36
O -0.06 1.97 1.51
N 1.23 0.91 -0.36
H 1.41 -2.13 -2.63
H 1.48 -0.36 -2.78
H 2.50 -1.20 -1.58
H -2.69 -1.18 -0.14
H -1.79 1.68 3.09
H -2.41 0.16 2.52
H 0.64 1.81 0.79
H 1.95 0.85 -1.06

Changing bonds at start, saddle and product (Å; atoms numbered as listed): C6-N9 1.55, 1.98, 2.78


C=C(C)[C@H](CC)[C@H](C)N → CC=N.CCC=C(C)C

Reactant (Å):
C 1.40 1.03 -1.50
C 1.33 0.29 -0.39
C 2.55 0.01 0.43
C 0.04 -0.28 0.15
C -0.98 -0.67 -0.92
C -0.48 -1.79 -1.83
C -0.54 0.69 1.21
C -1.66 0.06 2.03
N -1.01 1.97 0.68
H 0.53 1.22 -2.12
H 2.34 1.46 -1.82
H 3.43 0.51 0.03
H 2.42 0.33 1.47
H 2.75 -1.06 0.46
H 0.30 -1.20 0.70
H -1.24 0.21 -1.52
H -1.90 -0.99 -0.43
H -0.26 -2.68 -1.25
H 0.42 -1.49 -2.36
H -1.24 -2.05 -2.57
H 0.28 0.93 1.90
H -2.56 -0.06 1.42
H -1.37 -0.92 2.40
H -1.91 0.70 2.87
H -0.30 2.38 0.09
H -1.83 1.82 0.11

Transition state (Å), 49.7 kcal/mol above it:
C 1.12 1.11 -1.27
C 1.31 0.08 -0.30
C 2.57 0.09 0.53
C 0.23 -0.65 0.14
C -0.94 -0.98 -0.76
C -0.57 -1.97 -1.86
C -0.54 1.02 1.31
C -1.84 0.41 1.78
N -0.53 2.10 0.53
H 0.42 0.93 -2.07
H 1.99 1.68 -1.56
H 3.28 0.83 0.17
H 2.35 0.31 1.57
H 3.05 -0.89 0.50
H 0.41 -1.37 0.94
H -1.33 -0.06 -1.21
H -1.75 -1.40 -0.16
H -0.21 -2.90 -1.42
H 0.22 -1.57 -2.49
H -1.43 -2.20 -2.49
H 0.28 0.95 2.02
H -2.58 0.41 0.98
H -1.71 -0.60 2.14
H -2.23 1.02 2.60
H 0.38 1.87 -0.42
H -1.42 2.19 0.05

Product (Å), at +13.7 kcal/mol:
C 1.10 1.24 -1.29
C 1.26 0.11 -0.32
C 2.41 0.26 0.62
C 0.44 -0.95 -0.25
C -0.75 -1.24 -1.12
C -0.45 -2.31 -2.17
C -0.84 1.51 1.93
C -1.91 0.48 2.06
N -0.85 2.56 1.21
H 0.31 1.08 -2.02
H 2.03 1.39 -1.84
H 3.36 0.30 0.07
H 2.33 1.19 1.18
H 2.47 -0.57 1.33
H 0.68 -1.72 0.48
H -1.09 -0.33 -1.61
H -1.57 -1.58 -0.49
H -0.08 -3.22 -1.70
H 0.32 -1.96 -2.86
H -1.34 -2.56 -2.74
H 0.06 1.35 2.53
H -2.74 0.69 1.39
H -1.50 -0.50 1.82
H -2.28 0.44 3.09
H 0.89 2.17 -0.75
H -1.73 2.61 0.69

Changing bonds at start, saddle and product (Å; atoms numbered as listed): C4-C7 1.55, 2.18, 3.54; N9-H25 1.01, 1.34, 2.65; C1-H25 2.69, 1.36, 1.09